Computed reactions and their energies (gas phase, electronic energies; reactants and products apart; closed-shell steps only; from a machine-learned potential)

{"reactant": "C[C@H]1O[C@@H]1N=S.ClC1=C=NCN1", "reactions_kcal_mol": [{"product": "CC1O/C1=N\\SN1C=C(Cl)NC1", "reaction_energy": -74.1, "error": 0.8, "type": "addition"}]}

{"reactant": "C[C@H]1O[Si@H]1C", "reactions_kcal_mol": [{"product": "C=C[SiH](C)O", "reaction_energy": -28.9, "error": 0.3}, {"product": "C[SiH2]C(C)=O", "reaction_energy": 4.1, "error": 0.3}, {"product": "C=[SiH]C(C)O", "reaction_energy": 39.1, "error": 0.4}]}

{"reactant": "C/C=C(/O)C(N)NNC", "reactions_kcal_mol": [{"product": "C/C=C(O)\\C=N/NC.N", "reaction_energy": 5.4, "error": 0.6, "type": "loss of ammonia"}, {"product": "C/C=C(/O)C=N.CNN", "reaction_energy": 17.1, "error": 0.6}]}

{"reactant": "CS[C@]1(C)C=N[C@]1(C)F", "reactions_kcal_mol": [{"product": "CS/C(C)=C\\N=C(/C)F", "reaction_energy": -11.1, "error": 0.7, "type": "ring opening"}, {"product": "C=S.CC1=CNC1(C)F", "reaction_energy": 33.8, "error": 0.6}, {"product": "[C-]#[N+][C@](C)(F)[C@H](C)SC", "reaction_energy": -3.2, "error": 0.6}]}

{"reactant": "CC/N=C/ON.FC#CN1C=C1", "reactions_kcal_mol": [{"product": "C/C=N/C(ON)/C(=C/F)N1C=C1", "reaction_energy": -57.5, "error": 0.8, "type": "addition"}]}

{"reactant": "CC#CC(O)O.CC(=O)CC#N", "reactions_kcal_mol": [{"product": "C=C=C(C(O)O)C(C)(O)CC#N", "reaction_energy": -14.8, "error": 0.8, "type": "addition"}, {"product": "CC(=C=C(O)O)OC(C)CC#N", "reaction_energy": -10.5, "error": 0.8, "type": "addition"}, {"product": "CC(=O)CC(=N)C(C)=C=C(O)O", "reaction_energy": -13.6, "error": 0.8, "type": "addition"}]}

{"reactant": "[BH3-][O+]1CC1CN", "reactions_kcal_mol": [{"product": "BOCCCN", "reaction_energy": -58.2, "error": 0.4}, {"product": "BOC(C)CN", "reaction_energy": -62.3, "error": 0.4}, {"product": "BO.C=CCN", "reaction_energy": -43.2, "error": 0.4}, {"product": "NC[C@H]1[C@H]2[BH2-][O+]12.[H][H]", "reaction_energy": 23.1, "error": 0.4, "type": "loss of hydrogen"}]}

{"reactant": "C=C(O)C(/C=C/C)N=N", "reactions_kcal_mol": [{"product": "C/C=C/C=C(/C)O.N#N", "reaction_energy": -61.2, "error": 0.6, "type": "loss of nitrogen"}, {"product": "C=C(O)/C=C/CC.N#N", "reaction_energy": -58.0, "error": 0.6, "type": "loss of nitrogen"}, {"product": "C=C(O)/C=C\\CC.N#N", "reaction_energy": -55.1, "error": 0.6, "type": "loss of nitrogen"}, {"product": "C/C=C/C=C(\\C)O.N#N", "reaction_energy": -60.6, "error": 0.6, "type": "loss of nitrogen"}, {"product": "C/C=C/C=N/N.C=C=O", "reaction_energy": 5.6, "error": 0.6, "type": "loss of ketene"}, {"product": "C=C=O.CC/C=C\\N=N", "reaction_energy": 12.9, "error": 0.6, "type": "loss of ketene"}, {"product": "C/C=C/C(N=N)C(C)=O", "reaction_energy": -10.9, "error": 0.6, "type": "[1,3] hydrogen shift"}, {"product": "C[C@H]1CC(=O)[C@@H](N=N)C1", "reaction_energy": -28.4, "error": 0.6}]}